Partners for C#CN: lowest calculated barriers found (gas phase, electronic energies; reactants and products apart)

| partner | products | barrier (kJ/mol) | reaction energy (kJ/mol) |
|---|---|---|---|
| formaldehyde oxide | N=C=CCOO | -13 ± 2 | -273 ± 2 |
| hydrogen bromide | Br.C=C=N | 42 ± 1 | -59 ± 1 |
| N,N-dimethylvinylamine | CC(C=C=N)N(C)C | 91 ± 2 | -141 ± 2 |
| 2-methoxybutadiene | C=C(CCC=C=N)OC | 104 ± 3 | -148 ± 3 |
| isoprene | CC1=CCC=C(N)C1 | 106 ± 2 | -271 ± 2 |
| 1-methoxybutadiene | CO/C=C\C(C)C=C=N | 116 ± 3 | -143 ± 3 |
| hydrogen sulfide | C=C=N.S | 116 ± 1 | -59 ± 1 |
| methyl vinyl ether | COC(C)C=C=N | 116 ± 2 | -154 ± 2 |
| methylamine | C=C=N.CN | 116 ± 2 | -59 ± 2 |
| imidazole | NC1=C[C@@H]2C=N[C@H]1N2 | 122 ± 2 | -49 ± 2 |
| methanethiol | CSC[C]N | 125 ± 2 | -45 ± 1 |
| pyrrole | NC1=C[C@@H]2C=C[C@H]1N2 | 128 ± 2 | -43 ± 2 |
| aniline | C=C(N)C1C=CC=CC1=N | 146 ± 3 | -69 ± 3 |
| methyl hydroperoxide | C=C=N.COO | 151 ± 2 | -59 ± 2 |
| silane | N/C=C/[SiH3] | 195 ± 2 | -215 ± 1 |
| water | C=C(N)O | 204 ± 1 | -156 ± 1 |